Calculated reaction path (electronic energies, gas phase; ±0.6 kcal/mol)

CSC(N)(/C=C/Br)CO → C=S.N/C(=C\CBr)CO

19
reactant, positions in Å
C -0.915 -2.235 0.303
S -1.627 -0.609 0.016
C -0.077 0.429 0.022
N 0.792 0.223 1.144
C 0.623 0.181 -1.282
C 1.920 -0.095 -1.368
Br 2.765 -0.416 -3.021
C -0.590 1.870 0.076
O -1.221 2.161 1.306
H -0.549 -2.338 1.321
H -0.118 -2.433 -0.412
H -1.715 -2.956 0.148
H 1.035 -0.750 1.267
H 0.343 0.559 1.986
H 0.010 0.230 -2.173
H 2.584 -0.140 -0.521
H -1.255 2.052 -0.773
H 0.268 2.535 0.003
H -1.970 1.563 1.396

19
transition state, 37.7 kcal/mol above the reactant
C -0.704 -2.164 -0.067
S -1.709 -0.812 -0.176
C 0.242 0.869 0.137
N 0.825 0.519 1.314
C 0.638 0.347 -1.085
C 1.395 -0.841 -1.108
Br 1.811 -1.578 -2.814
C -0.645 2.084 0.231
O -1.448 2.043 1.390
H -0.439 -2.539 0.918
H 0.479 -1.689 -0.565
H -0.842 -2.934 -0.820
H 1.247 -0.390 1.384
H 0.310 0.807 2.131
H 0.149 0.707 -1.977
H 2.227 -0.969 -0.427
H -1.237 2.162 -0.682
H -0.021 2.973 0.323
H -1.972 1.234 1.328

19
product, 18.3 kcal/mol relative to the reactant
C -1.536 -1.999 0.950
S -2.026 -1.196 -0.359
C 0.447 0.811 -0.002
N 1.025 0.234 1.117
C 0.648 0.378 -1.257
C 1.522 -0.798 -1.549
Br 1.884 -0.969 -3.447
C -0.422 1.995 0.305
O -1.418 1.677 1.267
H -1.622 -1.578 1.946
H 1.060 -1.743 -1.262
H -1.100 -2.991 0.876
H 1.319 -0.723 1.029
H 0.506 0.403 1.965
H 0.175 0.894 -2.078
H 2.495 -0.717 -1.070
H -0.860 2.372 -0.620
H 0.177 2.788 0.753
H -1.972 0.992 0.873

Bond lengths, start to saddle to product (Å; atoms in order): C1-H11 1.09, 1.37, 3.42; S2-C3 1.87, 2.59, 3.21; C6-H11 3.25, 1.36, 1.09